Easiest reactions found, calculated (gas phase, electronic energies; products apart; closed-shell steps only; machine-learned potential)

product, barrier, reaction energy (kJ/mol)

N#Cc1cc(C2CCC2)on1
C=C.C=Cc1cc(C#N)no1	297 ± 9	92 ± 3
C=C(CC)c1cc(C#N)no1	343 ± 9	-28 ± 3

* * *

C=C(C)c1cc(C(=O)OC)on1
C=C(C)c1cc([C]O)on1.C=O	442 ± 4	351 ± 4

* * *

c1coc(-c2ccno2)c1
N=C=CC(=O)c1ccco1	258 ± 3	-18 ± 3
O=CC=C=Cc1ccno1	389 ± 3	126 ± 3